Hydrogen shift, calculated (gas phase, electronic energies; closed-shell steps only; from a machine-learned potential, ±0.7 kcal/mol)

(reaction energy; kcal/mol)
CO[C@@H](O)[C@H]1NNCC1=O → COC(O)C1=C([O-])C[NH2+]N1: +39.4
C=C1NC=CC(C)N1C → C=C1[N-]C=CC(C)[NH+]1C: +29.7
N=C=NCc1ccncc1 → N=C=N/C=C1/C=CN=CC1: +23.6
N=C=NCc1ccc(F)cc1 → N=C=N/C=C1/C=CC(F)=CC1: +24.8
CCC1=NNCO1 → CCC1[N-][NH+]=CO1: +30.0
C=NC1CSC(=S)CC1=C → C=NC1C[SH+]C([S-])=CC1=C: +34.9
F/C(Br)=C1\NCCS1 → F/C(Br)=C1\[NH2+]C[CH-]S1: +72.4
Nc1ccc(CC#[O+])cc1 → N=C1C=CC(CC#[O+])=CC1: +37.1
NCC1COCN1 → NCC1[CH-]OC[NH2+]1: +67.1
CC1CSCNC1=N → CC1=C([NH-])[NH2+]CSC1: +47.1